Computed reactions and barriers (gas phase, no zero-point energy; reactants and products apart; closed-shell steps only; from a machine-learned potential)

CCC[C:1]1=C[S:2]1.FC1(Cl)C[O:3]N1 → CCC/[C:1](=C/[S-:2])[O+:3]1CC(F)(Cl)N1 (two become one): broken C1–S2; formed C1–O3; barrier 23.2 ± 2.2 kcal/mol, reaction energy +6.6 ± 0.9 kcal/mol

* * *

C=CCC1=C(C)[NH:2][O:1]1 → C=CCC(C(C)=[NH:2])=[O:1] (ring opening): broken O1–N2; barrier 19.0 ± 0.6 kcal/mol, reaction energy -61.8 ± 0.6 kcal/mol

C([CH:2]=[CH2:1])[C:3]1=C([CH3:4])NO1 → C1[C@@H:2]([CH3:1])[C@:3]12ONC2=[CH2:4] (rearrangement): broken C4–H5; formed C1–H5, C2–C3; barrier 46.1 ± 0.6 kcal/mol, reaction energy +8.4 ± 0.6 kcal/mol

CC1=[C:3](C[CH:2]=[CH2:1])O[NH:4]1 → CC1=[N:4]O[C@:3]12C[C@@H:2]2[CH3:1] (rearrangement): broken N4–H5; formed C1–H5, C2–C3; barrier 52.5 ± 0.6 kcal/mol, reaction energy -7.0 ± 0.6 kcal/mol

* * *

C[SiH:1]1C[CH2:2][C:3]1=O → C[SiH:1]1C[CH2:2]1.[O+]#[C-:3] (loss of carbon monoxide): broken Si1–C3, C2–C3; formed Si1–C2; barrier 43.1 ± 0.4 kcal/mol, reaction energy +13.3 ± 0.4 kcal/mol

C[SiH:1]1CC[C:2]1=[O:3] → C[SiH:1]1CC[C:2][O:3]1 ([1,2] shift of a group): broken Si1–C2; formed Si1–O3; barrier 46.2 ± 0.4 kcal/mol, reaction energy +11.5 ± 0.4 kcal/mol

C[SiH:1]1C[CH2:2][C:3]1=O → C[Si:1](C[CH3:2])=[C:3]=O (rearrangement): broken Si1–H4, C2–C3; formed C2–H4; barrier 69.4 ± 0.5 kcal/mol, reaction energy +11.6 ± 0.4 kcal/mol

C[SiH:1]1[CH2:2][CH2:3][C:4]1=O → C[SiH2:1][CH:2]=[CH2:3].[O+]#[C-:4] (loss of carbon monoxide): broken Si1–C4, C2–H5, C3–C4; formed Si1–H5; barrier 73.6 ± 0.5 kcal/mol, reaction energy +5.2 ± 0.4 kcal/mol

* * *

Cl[CH:5]1C(=[S:3])[S:4]1.F[C:1]12C=[C:2]1C2 → F[C:1]1=C[C@@:2]2(C1)[S:3]C(=[S:4])[C@H:5]2Cl (two become one): broken C1–C2, S4–C5; formed C2–S3, C2–C5; barrier 9.2 ± 0.7 kcal/mol, reaction energy -82.3 ± 0.7 kcal/mol

F[C:1]12C=[C:2]1C2.S=C1S[CH:3]1Cl → F[C:1]1=C[C@H:2]([C@@:3]2(Cl)SC2=S)C1 (two become one): broken C1–C2, C3–H4; formed C2–C3, C2–H4; barrier 14.6 ± 0.8 kcal/mol, reaction energy -72.3 ± 0.7 kcal/mol

ClC1S[C:4]1=[S:3].FC12C(=[CH:1]1)[CH2:2]2 → F[C@@]12C(=[CH:2]1)[C@H:1]2[S:3][C@H:4]1S[C@H]1Cl (addition): broken C2–H5; formed C1–S3, H5–C4; barrier 21.0 ± 0.8 kcal/mol, reaction energy -17.6 ± 0.7 kcal/mol

* * *

CC/[CH:3]=C/C#[CH:2].CO[CH:1]=C=C=O → CC[CH:3](C=C=[CH2:2])[C:1](=C=C=O)OC (addition): broken C1–H4; formed C1–C3, H4–C2; barrier 56.2 ± 0.5 kcal/mol, reaction energy -26.7 ± 0.5 kcal/mol

* * *

C[N:1]=C=[C:2]=CP.OC1([PH2:3])CC1 → C[N:1]1[C]/[C:2](=C\P)[PH2:3]1C1(O)CC1 ([3+1] cycloaddition): formed N1–P3, C2–P3; barrier 20.6 ± 0.8 kcal/mol, reaction energy +6.3 ± 0.8 kcal/mol

C[N:1]=[C:2]=C=CP.PC1([OH:3])CC1 → C[NH:1][C:2](=C=CP)[O:3]C1(P)CC1 (addition): broken O3–H4; formed N1–H4, C2–O3; barrier 38.7 ± 0.8 kcal/mol, reaction energy -21.8 ± 0.8 kcal/mol

* * *

C/C=C(\Br)C(=[CH2:1])[O:2][NH:3][CH3:4] → C/C=C(\Br)C([CH3:1])=[O:2].[NH:3]=[CH2:4] (fragmentation): broken O2–N3, C4–H5; formed C1–H5; barrier 29.5 ± 0.7 kcal/mol, reaction energy -30.4 ± 0.6 kcal/mol

CNOC(/C(Br)=[CH:2]/C)=[CH2:1] → CNOC1=C(Br)[CH:2](C)[CH2:1]1 (ring closure (ring of 4)): formed C1–C2; barrier 41.1 ± 0.7 kcal/mol, reaction energy +6.3 ± 0.6 kcal/mol

C=C(/C(Br)=C/C)[O:1][NH:2][CH3:3] → C=C(/C(Br)=C/C)[OH:1].[NH:2]=[CH2:3] (fragmentation): broken O1–N2, N2–H4, C3–H5; formed O1–H4, N2–H5; barrier 71.2 ± 0.6 kcal/mol, reaction energy -19.3 ± 0.6 kcal/mol

* * *

C=[C:1]=C(C=O)[S:2][N:3](N)[CH3:4] → C=[CH:1]C(C=O)=[S:2].N[N:3]=[CH2:4] (fragmentation): broken S2–N3, C4–H5; formed C1–H5; barrier 33.9 ± 0.6 kcal/mol, reaction energy -7.1 ± 0.6 kcal/mol

CN(SC(=C=[CH2:1])C=O)[NH2:2] → CN1SC(C=O)=[C-][CH2:1][NH2+:2]1 (ring closure (ring of 6)): formed C1–N2; barrier 35.8 ± 0.6 kcal/mol, reaction energy +35.4 ± 0.6 kcal/mol

C=C=C(C=O)[S:1][N:2]([CH3:3])[NH2:4] → C=C=C(C=O)[SH:1].[N:2](=[CH2:3])[NH2:4] (fragmentation): broken S1–N2, C3–H5, N4–H6; formed S1–H6, N4–H5; barrier 70.2 ± 0.6 kcal/mol, reaction energy +4.0 ± 0.6 kcal/mol